Computed reactions, easiest found (gas phase, no zero-point energy; products apart)

reaction, barrier, reaction energy (kcal/mol)
CC(=O)O[C@H]1[C@@H]2C=C[C@@H]21 >> CC(=O)OC1C=CC=C1  28.1 ± 2.2  -43.9 ± 0.4
CC(=O)O[C@H]1[C@@H]2C=C[C@@H]21 >> CC(=O)O/C=C1\C=CC1  62.2 ± 2.0  -19.1 ± 0.4
CC(=O)O[C@H]1[C@@H]2C=C[C@@H]21 >> CC(=O)OC1=CCC=C1  67.4 ± 0.5  -47.2 ± 0.4
CC(=O)O[C@H]1[C@@H]2C=C[C@@H]21 >> C=C(O)O[C@H]1[C@@H]2C=C[C@@H]21  74.6 ± 0.4  +24.8 ± 0.4
C1=C[C@H]2[C@@H]1[C@H]2Oc1ccccc1 >> C1=CC(Oc2ccccc2)C=C1  25.1 ± 2.1  -42.6 ± 0.5
C1=C[C@H]2[C@@H]1[C@H]2Oc1ccccc1 >> C1=C[C@@H]2C3=C[C@H]1[C@H]1[C@H]4[C@@H](O3)[C@H]4[C@H]12  53.6 ± 0.7  +18.8 ± 0.7
C1=C[C@H]2[C@@H]1[C@H]2Oc1ccccc1 >> C1=C/C(=C/Oc2ccccc2)C1  58.0 ± 0.5  -19.4 ± 0.5
C1=C[C@H]2[C@@H]1[C@H]2Oc1ccccc1 >> [C](Oc1ccccc1)C1C=CC1  59.5 ± 0.5  +25.3 ± 0.5
C1=C[C@H]2[C@@H]1[C@H]2Oc1ccccc1 >> C1=CC(COc2ccccc2)=C1  73.6 ± 0.6  +17.0 ± 0.5
N[C@@H]1[C@H]2C=C[C@@H]12 >> NC1C=CC=C1  29.2 ± 2.1  -42.8 ± 0.4
N[C@@H]1[C@H]2C=C[C@@H]12 >> N/C=C1\C=CC1  59.3 ± 2.1  -20.6 ± 0.4
N[C@@H]1[C@H]2C=C[C@@H]12 >> N=CC1C=CC1  60.8 ± 0.4  -21.4 ± 0.4
Cc1ccc([C@H]2[C@@H]3C=C[C@@H]32)cc1 >> Cc1ccc(C2C=CC=C2)cc1  29.6 ± 2.2  -44.8 ± 0.5
Cc1ccc([C@H]2[C@@H]3C=C[C@@H]32)cc1 >> Cc1ccc(/C=C2\C=CC2)cc1  56.6 ± 2.1  -20.6 ± 0.5
Cc1ccc([C@H]2[C@@H]3C=C[C@@H]32)cc1 >> Cc1ccc(CC2=CC=C2)cc1  70.8 ± 2.1  +16.6 ± 0.5
Cc1ccc([C@H]2[C@@H]3C=C[C@@H]32)cc1 >> Cc1ccc(C2=CCC=C2)cc1  70.9 ± 0.6  -49.5 ± 0.5
C[C@@H]1[C@H]2C=C[C@@H]12 >> CC1C=CC=C1  28.7 ± 2.2  -45.2 ± 0.2
C[C@@H]1[C@H]2C=C[C@@H]12 >> C/C=C1\C=CC1  62.8 ± 2.0  -18.5 ± 0.2
C[C@@H]1[C@H]2C=C[C@@H]12 >> CC1=CCC=C1  71.4 ± 0.3  -48.0 ± 0.2
O=[N+]([O-])[C@@H]1[C@@H]2C=C[C@@H]21 >> O=[N+]([O-])C1C=CC=C1  23.1 ± 2.2  -45.2 ± 0.6
O=[N+]([O-])[C@@H]1[C@@H]2C=C[C@@H]21 >> [O-][N+]1=C[C@@H]2C=C[C@@H]2O1  26.7 ± 0.6  -17.1 ± 0.6
OCC[C@H]1[C@@H]2C=C[C@@H]21 >> OCCC1C=CC=C1  28.6 ± 2.1  -48.4 ± 0.3
OCC[C@H]1[C@@H]2C=C[C@@H]21 >> C=C[C@@H]1[C@H]2C=C[C@@H]12.O  69.4 ± 0.3  +9.9 ± 0.3
OCC[C@H]1[C@@H]2C=C[C@@H]21 >> OCCC1=CCC=C1  70.2 ± 0.4  -49.9 ± 0.3
FC(F)[C@H]1[C@@H]2C=C[C@@H]21 >> FC(F)C1C=CC=C1  28.4 ± 2.2  -47.7 ± 0.6
FC(F)[C@H]1[C@@H]2C=C[C@@H]21 >> FC(F)/C=C1\C=CC1  63.6 ± 2.1  -19.2 ± 0.6
FC(F)[C@H]1[C@@H]2C=C[C@@H]21 >> FC(F)C1=CCC=C1  71.5 ± 0.6  -47.5 ± 0.6
FC(F)[C@H]1[C@@H]2C=C[C@@H]21 >> F.F/C=C1/[C@H]2C=C[C@@H]12  77.4 ± 0.6  +32.2 ± 0.6